Calculated start, saddle point and product (electronic energies, gas phase; ±0.7 kcal/mol)

CC[C@]1(N)C(C)=C(O)[C@H]1O → CC/C(N)=C(C)\C(O)=C/O (ring opening)

Reactant (Å):
C 1.951 0.271 1.784
C 1.010 -0.634 0.998
C -0.059 0.122 0.227
N -0.919 0.947 1.079
C -0.841 -0.663 -0.811
C -1.697 -1.870 -0.681
C -0.439 0.134 -1.812
O -0.697 0.137 -3.137
C 0.474 0.993 -0.982
O 0.204 2.364 -0.902
H 1.429 0.830 2.563
H 2.729 -0.311 2.275
H 2.430 0.996 1.127
H 1.585 -1.220 0.278
H 0.525 -1.349 1.670
H -1.858 0.577 1.109
H -0.576 1.014 2.026
H -2.548 -1.688 -0.022
H -2.086 -2.172 -1.653
H -1.136 -2.707 -0.263
H -0.342 0.952 -3.504
H 1.536 0.859 -1.197
H -0.471 2.423 -0.204

Transition state (Å), 36.2 kcal/mol above it:
C 2.068 0.353 1.604
C 1.165 -0.672 0.926
C -0.183 -0.154 0.502
N -0.900 0.471 1.506
C -0.873 -0.593 -0.675
C -2.170 -1.342 -0.730
C -0.168 -0.014 -1.698
O -0.062 -0.535 -2.963
C 0.569 1.104 -1.223
O -0.013 2.267 -0.720
H 1.624 0.759 2.513
H 3.017 -0.103 1.883
H 2.265 1.184 0.928
H 1.654 -1.086 0.048
H 0.991 -1.506 1.622
H -1.900 0.505 1.395
H -0.591 0.368 2.459
H -3.026 -0.716 -0.463
H -2.338 -1.693 -1.747
H -2.172 -2.207 -0.066
H 0.160 0.182 -3.561
H 1.519 1.353 -1.698
H -0.435 2.077 0.127

Product (Å), at -2.4 kcal/mol:
C 1.612 0.764 1.982
C 1.201 -0.386 1.062
C -0.259 -0.391 0.712
N -1.105 -0.423 1.820
C -0.763 -0.360 -0.544
C -2.247 -0.487 -0.783
C 0.084 -0.221 -1.735
O -0.071 -1.261 -2.636
C 0.873 0.829 -1.993
O 1.007 1.920 -1.174
H 1.056 0.747 2.918
H 2.673 0.697 2.218
H 1.440 1.729 1.509
H 1.787 -0.365 0.147
H 1.422 -1.335 1.561
H -2.046 -0.731 1.642
H -0.711 -0.862 2.636
H -2.787 0.405 -0.456
H -2.446 -0.635 -1.841
H -2.671 -1.343 -0.252
H 0.312 -0.999 -3.476
H 1.480 0.903 -2.884
H 0.363 1.814 -0.464

Changing bonds at start, saddle and product (Å; atoms numbered as listed): C3–C9 1.58, 2.26, 3.18